[1,3] hydrogen shift, calculated (gas phase, no zero-point energy; closed-shell steps only)

barrier, reaction energy in kJ/mol
CO[SiH2]C(=O)O | CO[SiH]=C(O)O | 276 ± 2 | 190 ± 2
N#CC(=O)C1CCCOC1 | N#C/C(O)=C1/CCCOC1 | 313 ± 3 | 20 ± 3
CC1(N)CC(O)=N1 | CC1(N)CC(=O)N1 | 198 ± 2 | -61 ± 2
C/[N+]([O-])=C\Br | CN(O)[C]Br | 181 ± 2 | 68 ± 1
C=C=CC(=O)NCC | C=C=C=C(O)NCC | 249 ± 2 | 130 ± 2
ClCO[SiH2]Oc1ccccc1 | ClCO[SiH2][OH+]c1[c-]cccc1 | 374 ± 3 | 373 ± 3
CO[SiH2]C(C)=O | C=C(O)[SiH2]OC | 280 ± 2 | 24 ± 2
C=C1CN(N)C(C)=CN1 | CC1=CN=C(C)CN1N | 258 ± 3 | -29 ± 3
C[C@@H]1CNC[C@H](C)C1=O | CC1=C(O)C(C)CNC1 | 313 ± 3 | 45 ± 3
C/N=C(/C)C(O)CF | C=C(NC)C(O)CF | 271 ± 2 | -6 ± 2
CC(=O)CO[SiH2]C1CCC1 | C=C(O)CO[SiH2]C1CCC1 | 297 ± 3 | 46 ± 3
COC/C=[N+](/C)[O-] | [CH2-]/[N+](O)=C/COC | 234 ± 2 | 152 ± 2
C/[N+]([O-])=C/c1ccc(Cl)cc1 | C=[N+](O)[CH-]c1ccc(Cl)cc1 | 235 ± 3 | 146 ± 3
C=NC(C)=C=C(C)C | C=N/C(C)=C\C(=C)C | 277 ± 2 | -50 ± 2
CC/C(O)=C(\C)B(S)C(=N)O | CC/C(O)=C(\C)B(S)C(N)=O | 164 ± 3 | -57 ± 3
C=C(C)C(C)=C=C(C)O | C=C(O)/C=C(/C)C(=C)C | 270 ± 2 | -46 ± 2
CC1=C([S-])S[NH2+]C1=O | Cc1c(O)[nH]sc1=S | 145 ± 2 | -59 ± 2
C/[N+]([O-])=C\c1ccc(F)cc1 | C=[N+](O)[CH-]c1ccc(F)cc1 | 225 ± 3 | 121 ± 3
CC(=O)O[SiH2]OCC(N)=O | CC(=O)O[SiH2]O/C=C(\N)O | 288 ± 3 | 102 ± 3
C=C(S)O[C@@H](O)[C@@H](O)CC | CC[C@H](O)[C@H](O)OC(C)=S | 186 ± 3 | -88 ± 3
N/C=C/C1(P)CC1 | [NH3+]/C=[C-]/C1(P)CC1 | 307 ± 2 | 285 ± 2
O=CCO[SiH2]C(=O)O | O=C(O)[SiH2]O/C=C/O | 299 ± 2 | 44 ± 2
C/C=[N+](/C)[O-] | [CH2-]/[N+](O)=C/C | 230 ± 1 | 160 ± 2
CO[SiH2]c1ccc(N)cc1 | CO[SiH2]C1=CCC(=N)C=C1 | 338 ± 3 | 117 ± 3
C[C@@H](CN)C1=N[C@@H](O)CO1 | C/C(CN)=C1/NC(O)CO1 | 331 ± 3 | 48 ± 3